Lowest calculated barriers found (gas phase, electronic energies; reactants and products apart; ±0.8 kcal/mol)

{"reactant": "C#CNC(F)P.O=C(Cl)C1=CC1", "reactions_kcal_mol": [{"product": "O=C(Cl)[C@]12C[C@H]1C=C2N[C@@H](F)P", "barrier": 10.9, "reaction_energy": -60.5, "type": "[2+2] cycloaddition"}, {"product": "O=C(Cl)C1(C=C=NC(F)P)CC1", "barrier": 18.7, "reaction_energy": -66.8, "type": "addition"}, {"product": "C#CNC(F)PC(=O)C1=CC1.Cl", "barrier": 54.3, "reaction_energy": -0.4}, {"product": "C#CNC(F)PCl.O=CC1=CC1", "barrier": 55.1, "reaction_energy": -7.1}]}